Addition: 10 computed examples (gas phase, electronic energies; relative to separate molecules; closed-shell steps only; machine-learned potential, ±0.8 kcal/mol)

barrier in kcal/mol
- NC(=S)OC=S.O=NC1=C(F)C1 → O/N=C1/CC1(F)NC(=S)OC=S: 15
- C#COCN=O.N#COC(=N)F → C=C(/N=C(\F)OC#N)OCN=O: 42
- CCOS(C)(=O)=O.c1cc[nH]c1 → CCOS(C)(=O)(O)c1ccc[nH]1: 71
- CC(C=O)N=O.CN(S)C(O)=S → C[C@H](N=O)[C@@H](O)OC(=S)N(C)S: 39
- C=[O+][O-].CC(O)OS(C)(=O)=O → C=S(=O)(OCOO)OC(C)O: 13
- CC(OS(C)(=O)=O)C(F)F.COO → COOS(C)(=O)(O)OC(C)C(F)F: 46
- O/C=C(\O)CCl.O=CC1C=N1 → O=CC1=CN1C(O)(CO)CCl: 44
- C1=CCCC1.C=CC(F)NO → C=CC(F)NOC1CCCC1: 47
- C=C(CN)NP.O=C1C(=O)N2ON1O2 → C=C(CNC1(O)C(=O)N2ON1O2)NP: 17
- C=C1BC(O)=C1.CC1=Nc2con1[nH]s2 → CC1=[N+]2NSC(=N1)C(CC1=[BH-]C(O)=C1)O2: 7